Lowest calculated barriers found (gas phase, no zero-point energy; reactants and products apart; closed-shell steps only; ±3 kJ/mol)

From CCNC(=O)NOC(F)(F)F

| product | barrier (kJ/mol) | reaction energy (kJ/mol) | kind |
|---|---|---|---|
| CCN/C(O)=N\OC(F)(F)F | 184 | +37 | [1,3] hydrogen shift |
| CC[NH2+]/C([O-])=N/OC(F)(F)F | 199 | +102 | [1,3] hydrogen shift |
| CC/N=C(/O)NOC(F)(F)F | 223 | +83 | [1,3] hydrogen shift |
| CCN=C=O.NOC(F)(F)F | 231 | +86 |  |
| C=C.N=C(O)NOC(F)(F)F | 287 | +155 | loss of ethylene |

---

From CC1(Cl)C=CO1.O=N/C(S)=C\F

| product | barrier (kJ/mol) | reaction energy (kJ/mol) | kind |
|---|---|---|---|
| C[C@]1(Cl)O[C@@H]2ON=C(S)[C@@H](F)[C@@H]21 | 69 | -265 | [4+2] cycloaddition |

---

From CN(C)NC(N)=O

| product | barrier (kJ/mol) | reaction energy (kJ/mol) | kind |
|---|---|---|---|
| CN(C)/N=C(\N)O | 186 | +52 | [1,3] hydrogen shift |
| CN(C)NC(=N)O | 214 | +66 | [1,3] hydrogen shift |
| CN(C)[NH2+]C(=N)[O-] | 220 | +143 | [1,3] hydrogen shift |
| CN(C)N.N=C=O | 220 | +107 | loss of isocyanic acid |
| CN(C)N=C=O.N | 222 | +129 | loss of ammonia |
| C=NC.N=C(N)O | 247 | +48 |  |